[R]C=C=C with 1,3-butadiene ([4+2] cycloaddition): computed barriers for 9 substituents R (gas phase, electronic energies; relative to separate molecules; lowest routes found)

R = bromo: C=C=CBr.C=CC=C → C=C1CC=CCC1Br

| R | barrier (kcal/mol) | reaction energy (kcal/mol) |
|---|---|---|
| hydroxymethyl | 25.6 ± 0.4 | -56.4 ± 0.4 |
| propynyl | 19.1 ± 0.4 | -54.8 ± 0.4 |
| dimethylphosphino | 23.4 ± 0.7 | -53.1 ± 0.7 |
| acetoxy | 19.7 ± 0.4 | -61.3 ± 0.5 |
| propargyl | 25.9 ± 0.5 | -57.1 ± 0.4 |
| acetyl | 21.5 ± 0.4 | -52.5 ± 0.4 |
| methyl | 24.5 ± 0.3 | -55.5 ± 0.3 |
| bromo | 23.2 ± 0.6 | -60.5 ± 0.6 |
| isopropenyl | 23.5 ± 0.4 | -51.0 ± 0.4 |